Calculated barriers (gas phase, no zero-point energy; relative to separate molecules; closed-shell steps only; from a machine-learned potential)

C=C(CS)[CH2:1][SH:2].CSC(Br)=[C:3]=[S:4] → C=C(CS)[CH-:1][SH+:2][S:4]/[CH:3]=C(\Br)SC (addition): broken C1-H5; formed S2-S4, H5-C3; barrier 22.6 ± 0.8 kcal/mol

C=C[C:1]#C[O:2][CH:3](C)C=[CH2:4] → C=C[C:1](=C=[O:2])[CH2:4]/C=[CH:3]/C ([3,3] sigmatropic shift): broken O2-C3; formed C1-C4; barrier 17.1 ± 0.4 kcal/mol

C=C[C:1]#C[O:2][CH:3](C=C)[CH3:4] → C=C[CH:1]=C=[O:2].C=C[CH:3]=[CH2:4] (loss of butadiene): broken O2-C3, C4-H5; formed C1-H5; barrier 28.3 ± 0.4 kcal/mol

Cn1[c-][n+](C)cc1[P:1]([CH3:2])[CH3:3] → Cn1[c-][n+](C)cc1[P:1]=[CH2:3].[CH4:2] (loss of methane): broken P1-C2, C3-H4; formed C2-H4; barrier 77.5 ± 2.1 kcal/mol

CP(C)c1[n:2](C)[c-:1][n+:4]([CH3:5])[cH:3]1 → CP(C)/C(=[N:2]\C)[CH:3]([N+:4]#[C-:1])[CH3:5] (rearrangement): broken C1-N2, N4-C5; formed C3-C5; barrier 80.8 ± 0.7 kcal/mol

Cn1[c-][n+:2](C)[cH:1]c1P(C)C → CN1[C][NH+:2](C)[C-:1]=C1P(C)C ([1,2] hydrogen shift): broken C1-H3; formed N2-H3; barrier 89.2 ± 0.7 kcal/mol

CP(C)c1c[n+:4](C)[c-:1][n:2]1[CH3:3] → CP(C)[C-](/C=[N:4]/C)[N+:2]#[C:1][CH3:3] (rearrangement): broken C1-N4, N2-C3; formed C1-C3; barrier 100.3 ± 0.7 kcal/mol

N=C(Cl)[C@@H:1]1[NH:2][Si@H](Cl)C[O:3]1 → N=C(Cl)/[CH:1]=[N:2]/[SiH](Cl)C[OH:3] (rearrangement): broken C1-O3, N2-H4; formed O3-H4; barrier 66.9 ± 0.6 kcal/mol